Dissociation: 5 computed examples (electronic energies, gas phase; products in contact; closed-shell steps only; machine-learned potential)

(reaction energy, barrier; kcal/mol)
C[C@H]1N=N[C@H](C)C1(N)SN → C[C@H]1N=N[C@H](C)C1=[NH2+].N[S-]: 52.4 ± 2.1, 57.3 ± 2.1
CC(Cl)N(N)O → CC(Cl)N=[NH2+].[OH-]: 27.9 ± 0.4, 41.2 ± 0.4
CO[N+](=O)OCO → C=[OH+].CO[N+](=O)[O-]: 1.1 ± 0.5, 7.5 ± 0.5
CN1CN[C@](C)(Br)[Si@H]1O → CC1=[NH+]CN(C)[SiH]1O.[Br-]: 4.4 ± 0.6, 14.2 ± 0.7
C=C(C)ON1NCC1C → C=C(C)[O-].CC1C[NH+]=N1: 20.1 ± 2.1, 24.5 ± 2.1